Isomers, calculated energies in kcal/mol (electronic energies, gas phase; best shapes found; machine-learned potential)

| isomer | energy |
|---|---|
| B1O[BH2-][N+]2=CCCN12 | 0.0 |
| BN1C=CCN1BO | 17.2 ± 0.6 |
| Bn1ccc[n+]1[BH2-]O | 32.3 ± 0.6 |
| BN1CC2CN1BO2 | 36.2 ± 0.6 |
| BN1[C]CCN1BO | 58.8 ± 0.6 |

| isomer | energy |
|---|---|
| CCC(C)BN | 0.0 |
| CCC1(C)[BH2-][NH2+]1 | 34.6 ± 0.4 |
| [BH3-]/[NH+]=C(/C)CC | 35.3 ± 0.4 |
| B[NH2+]C(C)C[CH2-] | 112.2 ± 2.0 |

| isomer | energy |
|---|---|
| NCC/N=C(\N)OCN | 0.0 |
| N=C(NCCN)OCN | 2.4 ± 0.6 |
| NCOC1(N)NCCN1 | 3.8 ± 0.6 |

| isomer | energy |
|---|---|
| C=C=CC(C)(Br)/C(N)=C/O | 0.0 |
| C=C(N)C(C)(Br)C=C=CO | 3.5 ± 0.7 |
| C=C=CC(C)(Br)/C(N)=C\O | 7.2 ± 0.7 |
| C#C[C@H]1[C@@](C)(Br)[C@@]1(N)CO | 15.0 ± 0.7 |